Calculated barriers (gas phase, electronic energies; machine-learned potential, ±2 kJ/mol)

{
  "reactant": "BC(C)C(=C)/C=C\\C",
  "reactions_kj_mol": [
    {
      "product": "C/C=C\\[C@@]1(C)B[C@@H]1C",
      "barrier": 99
    },
    {
      "product": "BC(C)/C(C)=C/C=C",
      "barrier": 164,
      "type": "[1,5] hydrogen shift"
    },
    {
      "product": "B[C@@H]1/C(=C/C)C[C@H]1C",
      "barrier": 191
    }
  ]
}